Calculated reactions (gas phase, no zero-point energy; relative to separate molecules; closed-shell steps only)

Start: BO.N#CCC#N

| product | barrier (kJ/mol) |
|---|---|
| N#CC/C=N/BO | 88 ± 2 |
| N#CC[C]NBO | 159 ± 2 |
| N#CC(BO)C#N.[H][H] | 181 ± 2 |

Start: CC(=O)NC#N.O=CO

| product | barrier (kJ/mol) |
|---|---|
| CC(O)(NC#N)OC=O | 63 ± 3 |
| CC(=O)N=C=N.O=CO | 65 ± 3 |
| C/C(O)=N/C#N.O=CO | 70 ± 3 |
| CC(=O)N=C=NC(O)O | 143 ± 3 |
| CC(=O)N(C#N)C(O)O | 184 ± 3 |
| C=C(NC#N)OC(O)O | 185 ± 3 |

Start: C=C(CC)CS.CC1=CNC1=O

| product | barrier (kJ/mol) |
|---|---|
| CC[C@]1(CS)C[C@@H]2NC(=C2C)O1 | 196 ± 4 |
| CC[C@]1(CS)C[C@H]2NC(=C2C)O1 | 203 ± 4 |
| C/C=C(\CS)COC1NC=C1C | 211 ± 4 |
| CCC(CS)COC1=NC=C1C | 238 ± 4 |

Start: CCC1NCCC1=S

| product | barrier (kJ/mol) |
|---|---|
| CCC1NCC=C1S | 234 ± 2 |
| C=NC(CC)C(C)=S | 259 ± 2 |
| CC/C=C(/S)CC=N | 287 ± 2 |
| CC[C@H]1N2CC[C@@]12S | 306 ± 2 |
| C/C=C/C(=S)CCN | 313 ± 2 |

Start: CS.N#CCF

| product | barrier (kJ/mol) |
|---|---|
| CSC(=N)CF | 204 ± 2 |
| CSN[C]CF | 253 ± 2 |
| CSCC#N.F | 261 ± 2 |
| CS.N=C=CF | 317 ± 2 |
| C/N=C(\S)CF | 343 ± 2 |

Start: O=C1OC(Br)=CCS1

| product | barrier (kJ/mol) |
|---|---|
| C=CC(=O)Br.O=C=S | 107 ± 2 |

Start: CC1(N)N=C([SiH3])CC1=O

| product | barrier (kJ/mol) |
|---|---|
| CC(=N)C(=O)CC(=N)[SiH3] | 216 ± 9 |
| C.NC1=NC([SiH3])=CC1=O | 280 ± 9 |
| C/C(N)=N\C([SiH3])=C/C=O | 297 ± 3 |
| CC1(N)N=C([SiH3])C=C1O | 310 ± 3 |

Start: C=CO.N#CC(F)(F)F

| product | barrier (kJ/mol) |
|---|---|
| N=C(CC=O)C(F)(F)F | 69 ± 3 |
| O=CC/N=C/C(F)(F)F | 160 ± 3 |
| C=COC(=N)C(F)(F)F | 215 ± 3 |
| N=C(/C=C/O)C(F)(F)F | 231 ± 3 |
| C=C/N=C(\O)C(F)(F)F | 295 ± 3 |